Lowest calculated barriers found (electronic energies, gas phase; relative to separate molecules; products apart, ions in contact; from a machine-learned potential)

reaction, reaction energy, barrier (kcal/mol)
CN(C)CCO.NC1=C(CO)N1>>CN(C)[C@H](CO)[C@@H](CO)C(=N)N,-83.2 ± 0.9,4.2 ± 0.8
COCC([SiH3])C=[OH+]>>C[OH+]CC([SiH3])C=O,0.5 ± 0.5,2.5 ± 0.5
COCC([SiH3])C=[OH+]>>C=[O+]CC([SiH3])CO,16.4 ± 0.5,28.3 ± 0.5
COCC([SiH3])C=[OH+]>>C[OH+]C/C([SiH3])=C\O,6.8 ± 0.5,40.9 ± 0.5
COCC([SiH3])C=[OH+]>>[OH+]=CCOCC[SiH3],11.6 ± 0.5,85.8 ± 0.5
C/N=C/C1=C(C)CCC1C>>C=C1CCC(C)/C1=C/NC,8.3 ± 0.7,35.0 ± 0.7
C/N=C/C1=C(C)CCC1C>>C.C/N=C/C1=CCC=C1C,19.9 ± 0.7,80.3 ± 0.7
C/N=C/C1=C(C)CCC1C>>C/C=C(/C=N/C)C1(C)CC1,26.2 ± 0.7,92.6 ± 2.1
C#CCC(Cl)ON>>C#C/C=C/ON.Cl,17.3 ± 0.5,40.0 ± 0.5
C#CCC(Cl)ON>>C#CC(Cl)CON,8.1 ± 0.5,75.2 ± 0.5
C#CCC(Cl)ON>>C=C=CC(Cl)ON,0.2 ± 0.5,85.5 ± 0.5
CC1NC/C1=N\O>>C/C=N/CC#N.O,-40.8 ± 0.5,52.2 ± 0.5
CC1NC/C1=N\O>>C/C=N\CC#N.O,-36.5 ± 0.5,55.6 ± 0.5
CC1NC/C1=N\O>>CC1NC/C1=[NH+]\[O-],14.1 ± 0.5,57.7 ± 0.5
CC1NC/C1=N\O>>C/C=[NH+]\CC#N.[OH-],44.9 ± 2.1,58.8 ± 2.1
CC1NC/C1=N\O>>CC(C#N)NCO,-48.7 ± 0.5,65.9 ± 2.1
CC1NC/C1=N\O>>CC1[NH2+]C/C1=N\[O-],45.8 ± 0.5,70.4 ± 0.6
CC1NC/C1=N\O>>CC1=C(NO)CN1,14.2 ± 0.5,90.5 ± 0.5
C=C(C(=O)Cl)C1(O)NO1>>C=C(C(=O)Cl)/C(O)=[NH+]\[O-],-5.1 ± 0.7,39.3 ± 0.7
C=C(C(=O)Cl)C1(O)NO1>>C=C(C(=O)Cl)C(=O)NO,-24.2 ± 0.6,45.2 ± 0.6
C=C(C(=O)Cl)C1(O)NO1>>C=C(C(=O)Cl)C(=O)ON,-19.2 ± 0.6,47.8 ± 0.6
C=C(C(=O)Cl)C1(O)NO1>>C=C1C(=O)OC12NO2.Cl,21.8 ± 0.6,48.6 ± 0.7
C=C(C(=O)Cl)C1(O)NO1>>C=C1C(O)=NOC1(O)Cl,-13.8 ± 0.6,54.5 ± 0.6